Calculated relative energies of isomers, kcal/mol (gas phase, no zero-point energy; best shapes found; ±0.7 kcal/mol)

C=C1SNN=C1CC=O  0.0
S=C1CC2=NNC(C2)O1  21.4
[NH-]N/C(=C\C#[S+])CC=O  33.7
N=NC1(CC=O)CC1=S  36.3

---

C=C1S/C1=C(/C)C(N)(O)S  0.0
C#C/C(S)=C(\C)C(N)(O)S  3.2
C=C=C(S)C(=C)C(N)(O)S  5.2
C#C/C(S)=C(\C)C([NH3+])(O)[S-]  12.8

---

CC(=O)C1(O)CCNO1  0.0
CCNOC(=O)C(C)=O  1.2
CC(=O)C(=O)CCNO  5.6
C[C@]1(O)N2CC[C@@]1(O)O2  18.3

---

C#CCN/N=C(/O)NC  0.0
C#C/C=N/NC(O)NC  5.0
C#CC/N=N/C(O)NC  11.1

---

C=C1CC(=O)[C@@]2(C)[C@@H]1CN2C  0.0
C/C1=C(\O)CC=C=CCN1C  32.4
C#CC(CN=C)/C(C)=C(/C)O  34.1
C#C[C@H]1CN(C)[C@@]1(C)C(=C)O  38.3
C/C1=C(/O)CC=C=CCN1C  41.2

---

C=C/C(=C(/F)SC)C(C)N  0.0
CSC(F)=C1[C@H](C)N[C@H]1C  7.5
CS[C@H](F)C12[C@H](C)N1[C@H]2C  22.8